Isomers, calculated energies in kcal/mol (gas phase, electronic energies; best shapes found; machine-learned potential, ±0.6 kcal/mol)

isomer,energy
C[C@@H](C(C)(C)S)[Si@@](C)(O)Br,0.0
C[Si@H](O)[C@@](C)(Br)C(C)(C)S,36.1
C[C@H]([Br+][Si@H](C)[O-])C(C)(C)S,63.2

isomer,energy
C1=COC[SiH2]OC1,0.0
OC/C=C1/OC[SiH2]1,37.5
OC[SiH2]/C=C1\CO1,47.0
C1O[C@H]([C@@H]2CO2)[SiH2]1,53.8

isomer,energy
C=C(C)CC(C)(F)C#N,0.0
C=CCCC(C)(F)C#N,1.8
C[C@]1(F)C[C@@H]2C[C@@H]2C1=N,3.4
C[C@]1(C#N)C[C@H]1CCF,4.2
CC(F)(C#N)CC1CC1,7.5
C=CCCN=C=C(C)F,39.6

isomer,energy
CC1=NCC(=O)C1,0.0
CC1CC(=O)C=N1,3.0
CC1=NC=C(O)C1,10.8
CC1C=C(O)C=N1,11.0
C=C1CC(O)C=N1,17.0
CC1=CC(O)C=N1,17.7
C=C1CC(O)=CN1,21.2
CC(C)=NC=C=O,24.8

isomer,energy
C[C@H]1CNC[C@@H](Cl)C1,0.0
C[C@H]1CNCC[C@H]1Cl,0.5
C[C@H]1CNC[C@H]1CCl,9.0
C=NCC(Cl)CCC,18.2
C=CCC(Cl)CNC,25.6
CC1C[NH2+]C[C-](Cl)C1,67.4

isomer,energy
CCON1C(=O)NCC1C,0.0
CCON1C(O)=NCC1C,15.5
C=CCN/C(O)=N/OCC,26.5

isomer,energy
C=C1BC(C)=C1N,0.0
CC1=C(C)C(=N)B1,5.0
C=C1[BH-]2C(=[NH2+])C21C,6.0
C[C@]12B[C@@]13C[C@]23N,61.0

isomer,energy
N=C1CCCN1,0.0
CCCNC#N,12.4
CCCN=C=N,16.2
CCCC1=NN1,61.3
CC/C=C1\[N-][NH2+]1,83.5

isomer,energy
C/N=C1\OCCC1(C)C,0.0
C/N=C/C(C)(C)CC=O,12.7
C=CC(C)(C)/C(O)=N/C,13.0

isomer,energy
C=C1NCC(=O)CC1C,0.0
C=C1NCC(O)=CC1C,9.4
C=NC(=C)C(C)CC=O,21.4
C=C(NC)C(C)C=C=O,21.7
C=C1[C@H](C)C[C@@]2(O)CN12,23.4